Ring opening: 7 computed examples (gas phase, no zero-point energy; closed-shell steps only; machine-learned potential)

(reaction energy, barrier; kJ/mol)
CO[Si]1(C)C(C)=C1O | CO/[Si](C)=C(\C)[C]O | 195 ± 9 | 232 ± 2
C=CC1SN=C=C1O | C=C/C=C(/O)C#[N+][S-] | -161 ± 9 | 56 ± 9
C=C(CC)C1=C(C)NO1 | C=C(CC)C(=O)C(C)=N | -240 ± 3 | 82 ± 3
C[C@@]1(C(N)=O)SN[C@@H]1[SiH3] | C/C(=C(\N)[O-])C([SiH3])[NH+]=S | 107 ± 9 | 137 ± 9
C=C1NSC(N)(NC)O1 | C=C([O-])NSC(=[NH2+])NC | 59 ± 3 | 64 ± 3
CC1=C(NO)NCN1 | C=[NH+][C-](NO)C(C)=N | 80 ± 2 | 154 ± 2
C=C(Cl)C1(N)CC1=N | C=C([NH-])C(=[NH2+])C(=C)Cl | 25 ± 9 | 77 ± 2